Lowest calculated barriers found (gas phase, electronic energies; relative to the pair in contact; products in contact)

Start: FC(F)(F)OCCBr.[C-]#N

| product | reaction energy (kJ/mol) | barrier (kJ/mol) |
|---|---|---|
| N#CCCOC(F)(F)F.[Br-] | -183 ± 3 | 52 ± 4 |
| N#CCCBr.[O-]C(F)(F)F | -163 ± 3 | 77 ± 3 |
| C#N.C=COC(F)(F)F.[Br-] | -86 ± 4 | 82 ± 3 |
| F[C-](F)F.N#COCCBr | 188 ± 3 | 358 ± 3 |
| F/[C-]=N\C(F)(F)OCCBr | 112 ± 3 | 393 ± 9 |

Start: C=C[O-].CCBr

| product | reaction energy (kJ/mol) | barrier (kJ/mol) |
|---|---|---|
| C=COCC.[Br-] | -123 ± 2 | 32 ± 2 |
| C=C.C=CO.[Br-] | -99 ± 2 | 59 ± 2 |
| CC=O.C[CH-]Br | 123 ± 2 | 135 ± 2 |

Start: CC(C)C(C)Br.[BH4-]

| product | reaction energy (kJ/mol) | barrier (kJ/mol) |
|---|---|---|
| B.CCC(C)C.[Br-] | -72 ± 3 | 69 ± 2 |

Start: CC(Br)C1CCC1.[OH-]

| product | reaction energy (kJ/mol) | barrier (kJ/mol) |
|---|---|---|
| CC(O)C1CCC1.[Br-] | -194 ± 3 | 36 ± 2 |
| C[C@@H](Br)[C@H](C)CC[O-] | -47 ± 2 | 313 ± 3 |

Start: Cc1ccc(CCBr)cc1.[F-]

| product | reaction energy (kJ/mol) | barrier (kJ/mol) |
|---|---|---|
| C=Cc1ccc(C)cc1.F.[Br-] | -77 ± 3 | 23 ± 3 |
| Cc1ccc(CCF)cc1.[Br-] | -122 ± 3 | 26 ± 3 |
| BrCCc1cc[c-]cc1.CF | 245 ± 3 | 432 ± 3 |

Start: CCBr.[F-]

| product | reaction energy (kJ/mol) | barrier (kJ/mol) |
|---|---|---|
| CCF.[Br-] | -123 ± 2 | 14 ± 1 |
| C=C.F.[Br-] | -84 ± 2 | 17 ± 1 |
| CF.[CH2-]Br | 209 ± 1 | 378 ± 1 |

Start: CCCBr.O=N[O-]

| product | reaction energy (kJ/mol) | barrier (kJ/mol) |
|---|---|---|
| CCCON=O.[Br-] | -57 ± 2 | 49 ± 3 |
| C=CC.O=NO.[Br-] | -38 ± 2 | 96 ± 2 |

Start: CC(C)CCBr.[CH2-]C#N

| product | reaction energy (kJ/mol) | barrier (kJ/mol) |
|---|---|---|
| CC(C)CCCC#N.[Br-] | -244 ± 3 | 42 ± 3 |
| C=CC(C)C.CC#N.[Br-] | -169 ± 3 | 62 ± 3 |
| CC#N.CC(C)C[CH-]Br | 65 ± 3 | 80 ± 3 |
| CC#N.C[C-](C)CCBr | 112 ± 3 | 139 ± 3 |

Start: CC#[O+].CC(Br)B(O)O

| product | reaction energy (kJ/mol) | barrier (kJ/mol) |
|---|---|---|
| CC(=[OH+])OB(O)C(C)Br | -74 ± 3 | 158 ± 3 |